Computed reactant, transition state and product (gas phase, electronic energies; ±0.03 eV)

CCNCOCC(=O)C(=O)P → C=NCC.O=C(P)C(=O)CO

23
reactant, positions in Å
C -2.6 1.2 0.3
C -2.2 0.7 1.7
N -0.9 1.3 2.1
C 0.2 1.0 1.3
O 0.5 -0.4 1.3
C 1.5 -0.7 0.5
C 1.2 -0.7 -1.0
O 0.1 -0.4 -1.5
C 2.4 -1.1 -1.9
O 3.5 -1.3 -1.5
P 1.9 -1.2 -3.8
H -2.6 2.3 0.3
H -2.0 0.8 -0.4
H -3.6 0.8 0.1
H -2.9 1.0 2.5
H -2.1 -0.4 1.7
H -0.7 1.1 3.1
H 1.1 1.5 1.7
H 0.0 1.4 0.3
H 1.9 -1.7 0.7
H 2.4 -0.0 0.6
H 2.8 -2.3 -4.0
H 0.8 -2.0 -3.6

23
transition state, 2.09 eV above the reactant
C -3.8 1.0 0.7
C -2.6 0.4 1.3
N -1.4 1.3 1.1
C -0.9 1.5 -0.0
O 0.8 0.3 1.1
C 2.0 -0.3 0.8
C 2.2 -0.5 -0.7
O 1.4 0.0 -1.5
C 3.4 -1.3 -1.2
O 4.2 -1.7 -0.4
P 3.4 -1.5 -3.0
H -4.0 2.0 1.1
H -3.7 1.1 -0.4
H -4.6 0.4 0.9
H -2.7 0.4 2.4
H -2.3 -0.6 1.0
H -0.6 1.2 1.8
H 0.1 2.0 -0.1
H -1.4 1.3 -0.9
H 2.0 -1.4 1.2
H 2.9 0.1 1.2
H 4.0 -2.8 -2.9
H 2.1 -2.0 -3.2

23
product, +0.26 eV relative to the reactant
C -3.9 0.3 0.2
C -2.6 0.1 1.0
N -1.3 0.6 0.4
C -1.4 1.3 -0.7
O 1.1 0.8 1.8
C 2.0 -0.2 1.4
C 2.3 0.0 -0.1
O 1.8 0.8 -0.8
C 3.4 -0.9 -0.6
O 4.1 -1.6 0.1
P 3.8 -0.7 -2.4
H -4.1 1.4 0.2
H -3.9 -0.1 -0.8
H -4.7 -0.1 0.8
H -2.6 0.5 2.0
H -2.4 -1.0 1.0
H 0.3 0.7 1.3
H -0.5 1.7 -1.1
H -2.3 1.5 -1.3
H 1.6 -1.2 1.5
H 2.9 -0.1 2.0
H 4.2 -2.1 -2.6
H 2.5 -0.9 -2.9

Changing bonds at start, saddle and product (Å; atoms numbered as listed): N3-H17 1.01, 1.03, 1.85; C4-O5 1.44, 2.40, 3.58; O5-H17 2.62, 1.83, 0.98